Isomers by computed energy, kcal/mol (gas phase, electronic energies; best shapes found; machine-learned potential, ±0.6 kcal/mol)

CC[C@]12NPC[C@H]1S2 < CCC1(S)C=CPN1 < CCC1([S-])C=CP[NH2+]1
0.0, 4.2, 27.1

---

CC1(C)NCC(Br)OS1 < C=C(C)SOC(Br)CN < C=NC(C)(C)SOCBr
0.0, 15.0, 20.3